Easiest reactions found, calculated (electronic energies, gas phase; products apart; closed-shell steps only; machine-learned potential, ±0.6 kcal/mol)

# C=CNC(=S)C(=O)O
1. [O-]/C(O)=C1\[NH+]=CCS1; activation energy 33.6 kcal/mol, energy change +18.8 kcal/mol
2. C=C/N=C(/S)C(=O)O; activation energy 42.2 kcal/mol, energy change +15.6 kcal/mol
3. CC1NC(=S)C(=O)O1; activation energy 62.2 kcal/mol, energy change -6.3 kcal/mol
4. C=C/N=C1/SC1(O)O; activation energy 63.3 kcal/mol, energy change +45.0 kcal/mol
5. C#C.N=C(S)C(=O)O; activation energy 74.5 kcal/mol, energy change +49.2 kcal/mol
6. O=C(O)C1=NCCS1; activation energy 83.5 kcal/mol, energy change -6.5 kcal/mol

# CS[C@@]1(C)N[C@H]1C
1. CC1=NC1C.CS; activation energy 66.2 kcal/mol, energy change +26.7 kcal/mol
2. C=CC(C)(N)SC; activation energy 68.2 kcal/mol, energy change -9.6 kcal/mol
3. C/C=N/C(C)SC; activation energy 73.8 kcal/mol, energy change -11.0 kcal/mol
4. C=C1NC1C.CS; activation energy 76.8 kcal/mol, energy change +34.4 kcal/mol
5. CC1NSC1(C)C; activation energy 96.5 kcal/mol, energy change -1.6 kcal/mol

# CCCC(C)(N)BP
1. CCC[BH-](P)C(C)=[NH2+]; activation energy 18.7 kcal/mol, energy change -3.4 kcal/mol
2. C[C@@H]1C[C@](C)(N)B1P.[H][H]; activation energy 48.8 kcal/mol, energy change +32.6 kcal/mol
3. CCC1[BH-](P)C1(C)[NH3+]; activation energy 61.0 kcal/mol, energy change +22.3 kcal/mol

# CC1=C([O-])C(=[NH2+])S1
1. C=CC(=O)C(N)=S; activation energy 31.8 kcal/mol, energy change -39.3 kcal/mol
2. C=C1SC(N)C1=O; activation energy 48.3 kcal/mol, energy change -25.5 kcal/mol
3. CC1=C([O-])C(=N)[SH+]1; activation energy 50.1 kcal/mol, energy change +10.6 kcal/mol